Calculated reaction path (electronic energies, gas phase; ±0.8 kcal/mol)

N[C@@]1(O[C@H](S)Cl)CON=CS1 → N=C(CO/N=C\S)OC(S)Cl

18
reactant, positions in Å
N -1.41 0.06 -1.02
C -0.36 -0.06 -0.08
O -0.32 1.02 0.83
C -0.00 2.26 0.31
S 0.82 3.26 1.55
Cl -1.45 3.18 -0.19
C -0.58 -1.30 0.77
O -0.66 -2.46 -0.04
N 0.56 -2.88 -0.60
C 1.41 -1.98 -0.89
S 1.36 -0.24 -0.79
H -1.25 0.77 -1.72
H -1.56 -0.83 -1.48
H 0.61 2.17 -0.59
H 1.83 2.40 1.72
H -1.56 -1.22 1.25
H 0.21 -1.39 1.51
H 2.34 -2.36 -1.31

18
transition state, 32 kcal/mol above the reactant
N -1.31 0.27 -1.04
C -1.03 -0.07 0.18
O -0.37 0.70 1.00
C 0.08 2.00 0.55
S 1.33 2.59 1.68
Cl -1.28 3.12 0.55
C -1.19 -1.51 0.59
O -0.46 -2.20 -0.41
N 0.96 -2.06 -0.07
C 1.63 -1.25 -0.84
S 1.34 -0.14 -2.13
H -0.44 0.59 -1.61
H -1.69 -0.52 -1.56
H 0.48 1.90 -0.45
H 2.28 1.77 1.21
H -2.23 -1.82 0.52
H -0.78 -1.67 1.58
H 2.67 -1.31 -0.54

18
product, +3 kcal/mol relative to the reactant
N -2.05 0.83 -0.71
C -1.28 0.19 0.04
O -0.53 0.81 1.00
C -0.64 2.20 1.06
S 0.82 2.87 1.87
Cl -2.05 2.69 2.03
C -0.99 -1.29 0.03
O 0.17 -1.58 -0.75
N 1.31 -1.46 0.06
C 2.38 -1.55 -0.62
S 2.58 -1.76 -2.34
H 1.27 -1.80 -2.61
H -2.51 0.21 -1.37
H -0.79 2.61 0.06
H 1.67 2.40 0.96
H -1.81 -1.81 -0.46
H -0.85 -1.67 1.04
H 3.30 -1.49 -0.06

Changing bonds at start, saddle and product (Å; atoms numbered as listed): N1-H12 1.01, 1.08, 4.64; C2-S11 1.87, 3.31, 4.93; S11-H12 2.95, 1.99, 1.34